Loss of hydrogen fluoride, calculated barrier (electronic energies, gas phase; closed-shell steps only; ±2 kJ/mol)

barrier in kJ/mol
C=NP(CO)C(N)F | C=NP(C=N)CO.F | 168
C/C(N)=C\[C@@H]([SiH3])[C@@](C)(F)CN | C=C(CN)C([SiH3])/C=C(\C)N.F | 235
CCC(C)(C)CCC(C)F | C=CCCC(C)(C)CC.F | 255
C[C@@H](F)N1C(=S)C[C@@H]2S[C@@H]21 | C=CN1C(=S)C[C@@H]2S[C@@H]21.F | 257
CSCC(F)=C(C)C | CSC=C=C(C)C.F | 294
NC/C(F)=C\Cl | Cl/C=C1\CN1.F | 295
CO[C@@H](O)[C@H]1N/C1=C\CF | C=C=C1N[C@@H]1[C@H](O)OC.F | 318
NC/C(F)=C\Cl | F.NCC#CCl | 331
NC/C(F)=C\Cl | F.NC=C=CCl | 331
C[C@@H]1[C@H]2[C@@H](F)[C@]21F | C[C@H]1C2=C1[C@H]2F.F | 367